Calculated reactions, lowest barriers found (gas phase, electronic energies; closed-shell steps only; ±2 kJ/mol)

reaction, reaction energy, barrier (kJ/mol)
CC(C)=C1CC(C)S1 >> CC(C)=C1CCCS1  -56  332
CC(C)=C1CC(C)S1 >> CC1=C(C)SC(C)C1  -66  416
NC1C=C1C=O >> [NH2+]=CC=C=C[O-]  +21  55
NC1C=C1C=O >> N[C@@H]1C2=CO[C@@H]21  +202  272